Computed reactant, transition state and product (gas phase, no zero-point energy; machine-learned potential, ±3 kJ/mol)

CNOC=C=C(C)CS → C/C(=C/C=O)CS.C=N

20
reactant, positions in Å
C 3.127 0.407 1.957
N 2.616 1.533 1.183
O 1.198 1.327 1.032
C 0.941 0.950 -0.267
C -0.106 0.225 -0.571
C -1.181 -0.443 -0.911
C -1.194 -1.940 -1.047
C -2.470 0.283 -1.191
S -3.813 -0.122 -0.026
H 3.078 -0.489 1.344
H 4.172 0.615 2.186
H 2.573 0.243 2.881
H 2.641 2.362 1.766
H 1.648 1.324 -0.995
H -1.576 -2.227 -2.029
H -1.850 -2.381 -0.296
H -0.197 -2.349 -0.922
H -2.326 1.356 -1.103
H -2.822 0.065 -2.199
H -4.165 -1.285 -0.585

20
transition state, 113 kJ/mol above the reactant
C 2.259 0.102 1.347
N 2.546 1.452 1.480
O 1.062 2.376 0.540
C 0.842 1.748 -0.546
C 0.199 0.540 -0.538
C -0.743 -0.364 -0.674
C -0.531 -1.830 -0.427
C -2.125 0.069 -1.098
S -3.410 -0.235 0.155
H 1.490 0.003 0.464
H 3.111 -0.456 0.962
H 1.770 -0.390 2.188
H 2.053 1.836 2.281
H 1.354 2.061 -1.460
H -0.813 -2.405 -1.312
H -1.158 -2.165 0.400
H 0.506 -2.046 -0.189
H -2.146 1.142 -1.274
H -2.416 -0.434 -2.019
H -3.554 -1.545 -0.074

20
product, -200 kJ/mol relative to the reactant
C 2.772 0.101 3.222
N 2.732 0.139 1.952
O 0.940 2.380 0.706
C 0.123 1.801 0.012
C 0.261 0.397 -0.369
C -0.646 -0.312 -1.068
C -0.411 -1.760 -1.368
C -1.940 0.246 -1.583
S -3.388 -0.295 -0.615
H 1.164 -0.088 -0.019
H 3.079 -0.818 3.716
H 2.508 0.943 3.863
H 2.415 1.056 1.634
H -0.761 2.349 -0.343
H -0.488 -1.946 -2.441
H -1.163 -2.379 -0.876
H 0.571 -2.077 -1.025
H -1.978 1.329 -1.538
H -2.090 -0.045 -2.621
H -3.406 -1.564 -1.033

Changing bonds at start, saddle and product (Å; atoms numbered as listed): C1-H10 1.09, 1.18, 3.62; N2-O3 1.44, 1.98, 3.13; C5-H10 3.78, 1.72, 1.08